Calculated reactions, lowest barriers found (electronic energies, gas phase; reactants and products apart; closed-shell steps only; from a machine-learned potential)

C=CO[SiH2]C.O=CC1=CCS1
  C=CO[SiH](C)C1C[SH+]/C1=C\[O-]   barrier 160 ± 3 kJ/mol, ΔE 66 ± 3 kJ/mol
  C=CO[SiH2]CC1CS/C1=C/O   barrier 220 ± 3 kJ/mol, ΔE -52 ± 3 kJ/mol
  C=CO[SiH](C)/C(C=O)=C\CS   barrier 268 ± 9 kJ/mol, ΔE -149 ± 3 kJ/mol


O=C(C#CCO)C(O)F
  F.O=CC(=O)C#CCO   barrier 223 ± 3 kJ/mol, ΔE 58 ± 3 kJ/mol
  OC(=C=C1CO1)C(O)F   barrier 263 ± 3 kJ/mol, ΔE 114 ± 3 kJ/mol
  C=C=C(O)C(=O)C(O)F   barrier 266 ± 3 kJ/mol, ΔE -42 ± 3 kJ/mol
  OCC#C/C(O)=C(/O)F   barrier 329 ± 3 kJ/mol, ΔE 43 ± 3 kJ/mol
  C#CC(=O)C(O)F.C=O   barrier 346 ± 3 kJ/mol, ΔE 89 ± 3 kJ/mol


C=C(N)C/C(C)=C/NC
  C=C1C[C@@H](C)[C@H](NC)N1   barrier 239 ± 3 kJ/mol, ΔE -45 ± 3 kJ/mol
  CN[C@@H]1CC(=N)C[C@H]1C   barrier 244 ± 3 kJ/mol, ΔE -60 ± 3 kJ/mol
  CN/C=C(\C)CC(C)=N   barrier 274 ± 3 kJ/mol, ΔE -11 ± 3 kJ/mol
  C=C(C)CNC.C=C=N   barrier 278 ± 3 kJ/mol, ΔE 147 ± 3 kJ/mol


C=C(Cl)/N=C\N
  C=C=NC=N.Cl   barrier 111 ± 2 kJ/mol, ΔE 120 ± 2 kJ/mol


CCC(C)(C)CC(O)CNC
  CCC(C)(C)/C=C/CNC.O   barrier 304 ± 3 kJ/mol, ΔE 60 ± 3 kJ/mol


F/C(C#[S+])=[B-]1/CC1C(Br)Br
  F/C(C#[S+])=[B-](\Br)C/C=C/Br   barrier 96 ± 3 kJ/mol, ΔE -172 ± 3 kJ/mol
  F/C(C#[S+])=[B-](\Br)C/C=C\Br   barrier 178 ± 3 kJ/mol, ΔE -181 ± 3 kJ/mol


C=C1CO[C@@H]2CS[C@]12O
  C=C1COC(CS)C1=O   barrier 156 ± 3 kJ/mol, ΔE -32 ± 3 kJ/mol
  C[C@]12CO[C@H](CS1)C2=O   barrier 232 ± 3 kJ/mol, ΔE -74 ± 3 kJ/mol
  C=COCC(=C)C(O)=S   barrier 258 ± 3 kJ/mol, ΔE 11 ± 3 kJ/mol
  CC1=C(O)C(C=S)OC1   barrier 299 ± 9 kJ/mol, ΔE -2 ± 3 kJ/mol
  C=C(CO)C1(O)C=CS1   barrier 307 ± 3 kJ/mol, ΔE 60 ± 3 kJ/mol
  C=CCOC1CSC1=O   barrier 327 ± 3 kJ/mol, ΔE -2 ± 3 kJ/mol
  C=C1COCCSC1=O   barrier 341 ± 3 kJ/mol, ΔE -38 ± 3 kJ/mol


F/C=C\N=C1CC1
  C=C1CC(F)C=N1   barrier 177 ± 9 kJ/mol, ΔE -173 ± 2 kJ/mol
  FC1C=NC12CC2   barrier 204 ± 2 kJ/mol, ΔE -21 ± 2 kJ/mol
  FC/C=N/C1=CC1   barrier 335 ± 2 kJ/mol, ΔE 65 ± 2 kJ/mol


CC(C)(O)C(Cl)CN
  CC(C)(O)[C-](Cl)C[NH3+]   barrier 278 ± 2 kJ/mol, ΔE 264 ± 2 kJ/mol
  C=C(C)C(Cl)CN.O   barrier 302 ± 2 kJ/mol, ΔE 76 ± 2 kJ/mol
  CC(C)=C(Cl)CN.O   barrier 318 ± 2 kJ/mol, ΔE 70 ± 2 kJ/mol
  C.CC(=O)C(Cl)CN   barrier 373 ± 3 kJ/mol, ΔE 46 ± 2 kJ/mol
  CC(C)=O.NCCCl   barrier 380 ± 2 kJ/mol, ΔE 56 ± 2 kJ/mol
  C=N.CC(C)(O)CCl   barrier 460 ± 2 kJ/mol, ΔE 101 ± 2 kJ/mol


COC(C)(N)N(C)N
  C/C(N)=[N+](\C)[NH-].CO   barrier 155 ± 2 kJ/mol, ΔE 119 ± 2 kJ/mol
  CC(=N)N(C)N.CO   barrier 165 ± 2 kJ/mol, ΔE 36 ± 2 kJ/mol
  CNN.COC(C)=N   barrier 212 ± 2 kJ/mol, ΔE 41 ± 2 kJ/mol
  C=NC(C)(N)OC.N   barrier 283 ± 2 kJ/mol, ΔE -34 ± 2 kJ/mol
  C=C(OC)N(C)N.N   barrier 298 ± 2 kJ/mol, ΔE 77 ± 2 kJ/mol
  C.COC(=N)N(C)N   barrier 329 ± 2 kJ/mol, ΔE 16 ± 2 kJ/mol


NC1C=C(O)C1.O=C=CNS
  N[C@@H]1CC(=O)[C@@H]1/C(O)=C/NS   barrier 33 ± 3 kJ/mol, ΔE -178 ± 3 kJ/mol
  N[C@@H]1C[C@]2(O)[C@H](NS)C(=O)[C@H]12   barrier 40 ± 3 kJ/mol, ΔE -135 ± 3 kJ/mol
  N[C@@H]1CC(=O)[C@@H]1C(=O)CNS   barrier 71 ± 3 kJ/mol, ΔE -206 ± 3 kJ/mol


CN=C=C(Br)NC
  C/N=C(\Br)[C]NC   barrier 91 ± 2 kJ/mol, ΔE 29 ± 2 kJ/mol
  Br.CN=C=C=NC   barrier 154 ± 3 kJ/mol, ΔE 121 ± 2 kJ/mol
  C=[NH+][C-](Br)/C=N/C   barrier 160 ± 2 kJ/mol, ΔE 11 ± 2 kJ/mol
  C/N=C(Br)/C=N/C   barrier 188 ± 2 kJ/mol, ΔE -93 ± 2 kJ/mol